Calculated reactions and barriers (gas phase, no zero-point energy; reactants and products apart; from a machine-learned potential)

reactant: CN(C=O)C[PH2:1].NCC[S:2][CH:3]=S
product: CN(C=O)C[PH:1][S:2]CCN.S=[CH2:3]
bonds: broken P1–H4, S2–C3; formed P1–S2, H4–C3
barrier: 46 ± 2 kcal/mol
reaction energy: -1 ± 1 kcal/mol

reactant: COC(C=[CH2:4])=[CH2:3].OOCC[CH:1]=[CH2:2]
product: COC1=C[CH2:4][CH:1](CCOO)[CH2:2][CH2:3]1
bonds: formed C1–C4, C2–C3
barrier: 31 ± 1 kcal/mol
reaction energy: -43 ± 1 kcal/mol